Computed reactions, easiest found (gas phase, no zero-point energy; relative to separate molecules)

Reactant: C=CC/C=C/C.Oc1ccccc1
Product: C=CC[C@@H]1[C@@H](C)[C@H]2C=C[C@]1(O)C=C2
Barrier: 1.69 ± 0.02 eV
Reaction energy: 0.19 ± 0.02 eV

Reactant: C=CC/C=C/C.Oc1ccccc1
Product: C=CC[C@@H](C=C)[C@@]1(O)C=CC=CC1
Barrier: 2.61 ± 0.02 eV
Reaction energy: 0.65 ± 0.02 eV

Reactant: C=C(C)C=O.Oc1ccccc1
Product: C[C@@]1(C=O)C[C@H]2C=C[C@]1(O)C=C2
Barrier: 1.18 ± 0.02 eV
Reaction energy: 0.27 ± 0.02 eV

Reactant: C=C(C)C=O.Oc1ccccc1
Product: C[C@@]1(C=O)C[C@@H]2C=C[C@H]1C(O)=C2
Barrier: 1.48 ± 0.02 eV
Reaction energy: 0.24 ± 0.02 eV

Reactant: C=C(C)C=O.Oc1ccccc1
Product: CC(=C=O)C[C@@H]1C=CC=C[C@H]1O
Barrier: 2.71 ± 0.03 eV
Reaction energy: 0.79 ± 0.02 eV

Reactant: C=C(C)C=O.Oc1ccccc1
Product: CC(=C=O)CC1C=CC=C(O)C1
Barrier: 2.75 ± 0.02 eV
Reaction energy: 0.65 ± 0.02 eV

Reactant: C=C(C)F.C=P
Product: C=C(F)CPC
Barrier: 0.83 ± 0.02 eV
Reaction energy: -1.18 ± 0.02 eV

Reactant: C=C(C)F.C=P
Product: C=C(F)CCP
Barrier: 0.91 ± 0.02 eV
Reaction energy: -1.01 ± 0.02 eV

Reactant: C=C(C)F.C=P
Product: C=PC(C)(C)F
Barrier: 1.56 ± 0.02 eV
Reaction energy: -1.11 ± 0.02 eV

Reactant: C=C(C)C(=O)O.C=P
Product: C=C(C)C(=O)OPC
Barrier: 0.53 ± 0.02 eV
Reaction energy: -1.45 ± 0.02 eV

Reactant: C=C(C)C(=O)O.C=P
Product: C=C(CPC)C(=O)O
Barrier: 0.55 ± 0.02 eV
Reaction energy: -1.25 ± 0.02 eV

Reactant: C=C(C)C(=O)O.C=P
Product: CC1=C(O)OCPC1
Barrier: 0.69 ± 0.02 eV
Reaction energy: -0.49 ± 0.02 eV

Reactant: C=C(C)C(=O)O.C=P
Product: C=PC(C)(C)C(=O)O
Barrier: 1.48 ± 0.02 eV
Reaction energy: -1.13 ± 0.02 eV

Reactant: C=CC.C=P
Product: C=CCPC
Barrier: 0.67 ± 0.02 eV
Reaction energy: -1.25 ± 0.02 eV

Reactant: C=CC.C=P
Product: C=CCCP
Barrier: 0.91 ± 0.02 eV
Reaction energy: -1.02 ± 0.02 eV

Reactant: C/C=C/c1ccc(C(F)(F)F)cc1.C=P
Product: C[C@@H]1C=C2C=CC(C(F)(F)F)=C[C@@H]2PC1
Barrier: 0.69 ± 0.05 eV
Reaction energy: -0.74 ± 0.05 eV

Reactant: C/C=C/c1ccc(C(F)(F)F)cc1.C=P
Product: C/C=C/C1=C[C@@H]2PC[C@H]1C=C2C(F)(F)F
Barrier: 0.73 ± 0.05 eV
Reaction energy: -0.49 ± 0.05 eV

Reactant: C/C=C/c1ccc(C(F)(F)F)cc1.C=P
Product: C=CC(PC)c1ccc(C(F)(F)F)cc1
Barrier: 0.74 ± 0.05 eV
Reaction energy: -1.07 ± 0.05 eV

Reactant: C/C=C/c1ccc(C(F)(F)F)cc1.C=P
Product: C=PC(C)/C=C1/C=CC(C(F)(F)F)=CC1
Barrier: 1.73 ± 0.05 eV
Reaction energy: 0.15 ± 0.05 eV